Loss of carbon monoxide, calculated (gas phase, electronic energies; products apart; closed-shell steps only; from a machine-learned potential, ±0.6 kcal/mol)

barrier, reaction energy in kcal/mol
O=CC1(OC(=O)O)CS1 | O=C(O)OC1CS1.[C-]#[O+] | 67.7 | 0.8
CC1C=[O+][B-](C)(CO)C1 | CCCB(C)CO.[C-]#[O+] | 88.9 | 11.8
CO[C@H](C)[C@@](C)(F)C(=O)F | COC(C)C(C)(F)F.[C-]#[O+] | 90.0 | 6.1
O=C([SiH3])OC(=O)Cl | O=C(Cl)O[SiH3].[C-]#[O+] | 13.5 | -26.9
O=C=C1CN=C(O)C1 | OC1=NC=CC1.[C-]#[O+] | 73.3 | -2.8
C/N=C(\C#N)C=O | CN[C]C#N.[C-]#[O+] | 55.0 | 28.5